Easiest reactions found, calculated (gas phase, no zero-point energy; products apart; closed-shell steps only)

Start: NC(=O)c1ccc(-c2cccs2)o1
- N=C=O.c1coc(-c2cccs2)c1: Ea = 73.5 ± 0.9 kcal/mol   ΔE = 20.1 ± 0.9 kcal/mol

---

Start: N#CCc1ccc(C(F)F)o1
- C=C1C=CC(C#N)(C(F)F)O1: Ea = 84.9 ± 0.8 kcal/mol   ΔE = 16.9 ± 0.8 kcal/mol
- N#C/C=C1\C=CC(C(F)F)O1: Ea = 85.8 ± 0.8 kcal/mol   ΔE = 6.4 ± 0.8 kcal/mol
- N#CC=C=C/C=C(\O)C(F)F: Ea = 87.3 ± 0.8 kcal/mol   ΔE = 34.6 ± 0.8 kcal/mol
- N#CCC(=O)/C=C\C=C(F)F: Ea = 89.1 ± 0.8 kcal/mol   ΔE = 14.8 ± 0.8 kcal/mol

---

Start: Brc1ccc(Cc2ccccc2)o1
- Brc1cc2c(o1)CC1=CC2C=CC1: Ea = 112.5 ± 2.2 kcal/mol   ΔE = 65.8 ± 0.9 kcal/mol

---

Start: O=S(=O)(O)Oc1ccc(Br)o1
- O=C1CC=C(Br)O1.O=S(=O)=O: Ea = 23.5 ± 0.8 kcal/mol   ΔE = 9.1 ± 0.8 kcal/mol
- O=S(=O)=O.Oc1ccc(Br)o1: Ea = 37.3 ± 0.8 kcal/mol   ΔE = 20.2 ± 0.8 kcal/mol
- O=C1C=CC(Br)O1.O=S(=O)=O: Ea = 42.2 ± 0.8 kcal/mol   ΔE = 3.8 ± 0.8 kcal/mol